Calculated reactions, lowest barriers found (gas phase, electronic energies; from a machine-learned potential, ±2 kJ/mol)

reactant: C=[N+]([BH2-]C)CSC
product: CBN(C)CSC
reaction energy: -143 kJ/mol
barrier: 119 kJ/mol